[R]CC=NC ([1,2] hydrogen shift): calculated barriers for 6 substituents R (gas phase, no zero-point energy; closed-shell steps only; lowest routes found; from a machine-learned potential, ±0.5 kcal/mol)

R = bromo: C/N=C\CBr → CN[C]CBr

| R | barrier (kcal/mol) | reaction energy (kcal/mol) |
|---|---|---|
| bromo | 79.8 | 31.1 |
| ethyl | 80.5 | 30.4 |
| isopropyl | 81.2 | 30.4 |
| silyl | 78.6 | 29.6 |
| methoxycarbonyl | 81.7 | 30.5 |
| difluoromethyl | 81.5 | 28.4 |